Calculated start, saddle point and product (electronic energies, gas phase; from a machine-learned potential, ±0.8 kcal/mol)

CCN1N(F)CC1(C)CO → C=NF.CC/N=C(/C)CO (retro-[2+2] cycloaddition)

23
reactant, positions in Å
C -2.310 -1.459 1.009
C -1.598 -0.366 0.238
N -0.171 -0.409 0.518
N 0.499 -1.523 -0.045
F 0.896 -2.377 1.075
C 1.679 -0.662 -0.341
C 0.794 0.561 -0.058
C 1.289 1.561 0.966
C 0.329 1.287 -1.307
O 0.042 0.347 -2.327
H -3.377 -1.437 0.796
H -1.921 -2.435 0.723
H -2.158 -1.334 2.080
H -1.789 -0.462 -0.835
H -1.946 0.616 0.564
H 2.463 -0.814 0.394
H 2.035 -0.804 -1.355
H 1.585 1.037 1.872
H 2.142 2.124 0.585
H 0.499 2.268 1.224
H 1.124 1.971 -1.618
H -0.554 1.885 -1.063
H -0.285 0.818 -3.095

23
transition state, 47 kcal/mol above the reactant
C -2.327 -1.320 1.298
C -1.658 -0.231 0.478
N -0.328 0.015 0.972
N 0.757 -1.840 -0.848
F 1.262 -2.929 -0.153
C 1.534 -0.706 -0.380
C 0.653 0.506 0.022
C 1.556 1.477 0.788
C 0.128 1.250 -1.210
O -0.299 0.343 -2.212
H -3.369 -1.435 1.002
H -1.818 -2.268 1.140
H -2.285 -1.081 2.359
H -1.670 -0.478 -0.586
H -2.217 0.711 0.592
H 2.133 -1.004 0.480
H 2.195 -0.397 -1.196
H 1.845 1.030 1.736
H 2.449 1.717 0.211
H 1.018 2.401 0.997
H 0.941 1.874 -1.593
H -0.687 1.912 -0.900
H -0.541 0.844 -2.993

23
product, -5 kcal/mol relative to the reactant
C -1.941 -1.337 1.476
C -1.319 -0.514 0.365
N -0.070 0.072 0.833
N 1.122 -2.799 -1.653
F 0.399 -3.538 -0.685
C 1.661 -1.809 -1.074
C 0.333 1.186 0.369
C 1.624 1.763 0.866
C -0.375 1.972 -0.715
O -0.296 1.200 -1.906
H -2.872 -1.791 1.142
H -1.260 -2.128 1.785
H -2.153 -0.714 2.344
H -1.090 -1.155 -0.488
H -2.025 0.241 0.010
H 1.542 -1.601 -0.018
H 2.232 -1.163 -1.725
H 2.070 1.106 1.606
H 2.315 1.906 0.034
H 1.455 2.745 1.312
H 0.116 2.939 -0.847
H -1.416 2.155 -0.431
H -0.782 1.654 -2.598

Bond lengths, start to saddle to product (Å; atoms in order): N3–N4 1.42, 2.82, 3.98; C6–C7 1.54, 1.55, 3.58


C=CC(N=C)OCC → C=C/C=N/C.CC=O (loss of acetaldehyde)

19
reactant, positions in Å
C -2.304 1.422 -1.081
C -0.976 1.405 -1.118
C -0.150 0.511 -0.249
N 0.650 1.337 0.656
C 0.284 1.339 1.870
O 0.688 -0.224 -1.097
C 1.565 -1.124 -0.431
C 0.854 -2.337 0.136
H -2.879 2.079 -1.715
H -2.853 0.771 -0.412
H -0.416 2.046 -1.786
H -0.810 -0.156 0.327
H -0.557 0.745 2.239
H 0.818 1.959 2.582
H 2.116 -0.593 0.348
H 2.278 -1.428 -1.193
H 0.304 -2.856 -0.648
H 1.586 -3.025 0.559
H 0.157 -2.069 0.929

19
transition state, 40 kcal/mol above the reactant
C -2.376 1.396 -1.550
C -1.126 1.658 -1.169
C -0.475 0.931 -0.077
N 0.533 1.523 0.568
C 1.046 0.741 1.529
O 0.467 -0.344 -1.009
C 1.253 -1.051 -0.256
C 0.694 -2.284 0.418
H -2.846 1.939 -2.354
H -2.957 0.623 -1.062
H -0.529 2.422 -1.646
H -1.110 0.216 0.455
H 0.388 0.096 2.123
H 1.913 1.121 2.058
H 1.555 -0.270 0.775
H 2.283 -1.130 -0.621
H 0.473 -3.040 -0.334
H 1.404 -2.698 1.132
H -0.234 -2.046 0.936

19
product, -4 kcal/mol relative to the reactant
C -2.131 2.273 -1.573
C -0.986 2.501 -0.922
C -0.434 1.535 0.017
N 0.681 1.738 0.601
C 1.135 0.699 1.502
O -0.186 -1.495 -1.143
C 0.739 -2.148 -0.724
C 0.659 -3.054 0.465
H -2.536 2.986 -2.274
H -2.678 1.352 -1.418
H -0.418 3.411 -1.069
H -1.018 0.624 0.186
H 0.413 -0.117 1.618
H 1.339 1.136 2.479
H 2.076 0.294 1.129
H 1.725 -2.093 -1.221
H 0.941 -4.065 0.171
H 1.379 -2.726 1.215
H -0.345 -3.048 0.878

Bond lengths, start to saddle to product (Å; atoms in order): C3–O6 1.40, 1.84, 3.25; C7–H15 1.09, 1.33, 3.34; C5–H15 3.07, 1.36, 1.09


C=C(C(=C=N)CC)C(C)(C)O → CC/C(C#N)=C(/C)C(C)(C)O ([1,5] hydrogen shift)

26
reactant, positions in Å
C -1.053 0.838 -1.548
C -0.487 0.488 -0.386
C -1.160 -0.496 0.501
C -2.422 -0.287 0.799
N -3.630 -0.154 0.999
C -0.459 -1.726 1.031
C -0.164 -2.738 -0.073
C 0.839 1.080 0.074
C 2.013 0.210 -0.376
C 1.039 2.503 -0.434
O 0.777 1.105 1.504
H -0.633 1.598 -2.188
H -1.968 0.362 -1.871
H -3.859 0.378 1.836
H -1.087 -2.188 1.793
H 0.460 -1.418 1.530
H 0.399 -2.282 -0.886
H 0.415 -3.578 0.312
H -1.092 -3.125 -0.492
H 2.053 0.159 -1.464
H 2.949 0.643 -0.017
H 1.930 -0.800 0.017
H 1.163 2.531 -1.515
H 1.946 2.917 0.010
H 0.194 3.127 -0.155
H 1.603 1.478 1.821

26
transition state, 37 kcal/mol above the reactant
C -1.566 1.262 -0.965
C -0.646 0.479 -0.243
C -1.024 -0.744 0.361
C -2.393 -0.913 0.209
N -3.367 -0.275 -0.125
C -0.238 -1.694 1.218
C 0.047 -3.012 0.496
C 0.747 1.050 0.053
C 1.792 0.208 -0.678
C 0.909 2.509 -0.353
O 0.942 0.967 1.471
H -1.314 2.286 -1.189
H -2.206 0.793 -1.703
H -2.976 0.828 -0.087
H -0.827 -1.905 2.115
H 0.682 -1.229 1.548
H 0.639 -2.846 -0.404
H 0.595 -3.694 1.145
H -0.881 -3.495 0.195
H 1.626 0.247 -1.754
H 2.789 0.600 -0.469
H 1.752 -0.830 -0.359
H 0.827 2.644 -1.429
H 1.907 2.837 -0.054
H 0.179 3.138 0.150
H 1.768 1.415 1.673

26
product, -28 kcal/mol relative to the reactant
C -1.476 1.389 -1.033
C -0.625 0.527 -0.148
C -1.045 -0.693 0.251
C -2.352 -1.129 -0.165
N -3.395 -1.536 -0.471
C -0.333 -1.711 1.110
C -0.232 -3.080 0.444
C 0.755 1.076 0.213
C 1.805 0.349 -0.628
C 0.869 2.581 -0.004
O 0.969 0.824 1.607
H -0.921 1.723 -1.912
H -2.365 0.866 -1.375
H -1.790 2.291 -0.504
H -0.897 -1.810 2.041
H 0.645 -1.336 1.384
H 0.342 -3.030 -0.481
H 0.263 -3.780 1.115
H -1.217 -3.480 0.209
H 1.584 0.461 -1.691
H 2.798 0.767 -0.444
H 1.816 -0.712 -0.391
H 0.785 2.858 -1.052
H 1.846 2.912 0.351
H 0.103 3.105 0.563
H 1.828 1.191 1.833

Changing bonds at start, saddle and product (Å; atoms numbered as listed): N5–H14 1.02, 1.17, 4.15; C1–H14 4.42, 1.72, 1.09